Calculated relative energies of isomers, kcal/mol (gas phase, no zero-point energy; best shapes found; from a machine-learned potential, ±0.7 kcal/mol)

| isomer | energy |
|---|---|
| C[C@H](Br)N1CNNC[C@H]1C | 0.0 |
| C=CCNNCNC(C)Br | 16.2 |
| CC(Br)[NH+]1CNN[CH-]C1C | 81.3 |